Easiest reactions found, calculated (electronic energies, gas phase; products apart; from a machine-learned potential, ±0.8 kcal/mol)

Reactions of C=C[C@]1(O)N=CCOC[C@@H]1O

| product | barrier (kcal/mol) | reaction energy (kcal/mol) | kind |
|---|---|---|---|
| C=C[C@]1(O)[NH+]=CCOC[C@@H]1[O-] | 55 | 41 | [1,4] hydrogen shift |
| C=C[C@]1(O)N[C@H]2COC[C@@H]1O2 | 62 | -12 |  |
| C=C/C(O)=N/CCOCC=O | 65 | 1 |  |
| C=CC1(O)C=COCC=N1.O | 81 | 14 | loss of water |
| C=C.O=C1N=CCOCC1O | 93 | 9 | loss of ethylene |
| C=CC(O)/N=C\COCC=O | 96 | 18 |  |